Calculated relative energies of isomers, eV (gas phase, electronic energies; best shapes found; ±0.02 eV)

| isomer | energy |
|---|---|
| O=CC1=NCCCS1 | 0.00 |
| C=CSC1=NCOC1 | 0.85 |
| O=C/C=N/CCC=S | 1.08 |
| C=CSC(C=O)N=C | 1.40 |
| C=N/C=C/OCC=S | 1.92 |